Computed reactant, transition state and product (electronic energies, gas phase; ±2 kJ/mol)

C#CCC1=CCCC1C(=O)OC → C#CCC1=CCC=C1.COC=O

Reactant (Å):
C -0.73 2.02 0.55
C 0.26 1.12 0.61
C -0.26 -0.27 0.35
C -1.79 -0.11 0.47
C -2.05 1.39 0.23
C 1.72 1.40 0.82
C 2.27 0.62 1.92
C 2.71 -0.05 2.83
C 0.18 -0.78 -1.00
O 0.87 -0.19 -1.79
O -0.31 -2.01 -1.24
C 0.07 -2.58 -2.50
H -0.59 3.08 0.66
H 0.12 -0.99 1.08
H -2.08 -0.36 1.49
H -2.33 -0.76 -0.21
H -2.86 1.77 0.85
H -2.33 1.59 -0.81
H 1.87 2.46 1.01
H 2.26 1.15 -0.10
H 3.09 -0.62 3.63
H -0.44 -3.53 -2.56
H -0.23 -1.92 -3.31
H 1.15 -2.72 -2.53

Transition state (Å), 264 kJ/mol above it:
C -0.69 1.83 0.70
C 0.32 0.91 0.91
C -0.23 -0.38 0.70
C -1.71 -0.27 0.91
C -1.87 1.13 0.36
C 1.78 1.21 0.98
C 2.48 0.44 2.02
C 3.04 -0.19 2.88
C -0.35 -0.27 -1.26
O 0.57 0.25 -1.86
O -0.91 -1.45 -1.66
C -0.33 -2.01 -2.84
H -0.55 2.90 0.62
H 0.33 -1.29 0.89
H -1.94 -0.28 1.98
H -2.30 -1.02 0.39
H -2.83 1.61 0.20
H -1.32 0.54 -0.85
H 1.94 2.27 1.14
H 2.21 0.96 -0.00
H 3.53 -0.73 3.64
H -0.84 -2.95 -3.00
H -0.48 -1.34 -3.69
H 0.74 -2.17 -2.71

Product (Å), at 81 kJ/mol:
C -0.97 1.96 0.71
C 0.02 0.90 0.96
C -0.63 -0.21 1.36
C -2.11 0.05 1.39
C -2.21 1.48 0.96
C 1.49 1.10 0.75
C 2.28 -0.09 1.03
C 2.93 -1.08 1.27
C -0.56 -0.10 -1.97
O 0.35 0.63 -2.25
O -0.49 -1.43 -1.90
C 0.83 -1.96 -2.13
H -0.72 2.96 0.38
H -0.17 -1.15 1.60
H -2.52 -0.10 2.39
H -2.65 -0.62 0.72
H -3.13 2.03 0.87
H -1.58 0.23 -1.74
H 1.84 1.93 1.38
H 1.65 1.41 -0.29
H 3.51 -1.94 1.49
H 0.71 -3.04 -2.10
H 1.20 -1.64 -3.10
H 1.50 -1.62 -1.35

Bond lengths, start to saddle to product (Å; atoms in order): C3–C9 1.51, 1.97, 3.33; C5–H18 1.09, 1.46, 3.04; C9–H18 3.45, 1.33, 1.09